Calculated reactions (electronic energies, gas phase; relative to separate molecules; closed-shell steps only; machine-learned potential)

# N/C=C\C=C/O.O/C(S)=C(/F)Cl
→ N[C@@H](C/C=C\O)[C@@](F)(Cl)C(O)=S: barrier 47 ± 4 kJ/mol
→ N/C=C\[C@@H](C=O)[C@](F)(Cl)[C@@H](O)S: barrier 147 ± 4 kJ/mol
→ N=C[C@@H](/C=C\O)[C@@](O)(S)[C@H](F)Cl: barrier 169 ± 4 kJ/mol

# CNC/C(=C\N)OC
→ CNCC(C=N)OC: barrier 226 ± 2 kJ/mol

# CC(N)(F)OCl.S=c1cnoo1
→ C[C@@](F)(N[C@@]1(S)C=NOO1)OCl: barrier 156 ± 4 kJ/mol

# C=C(C)C(C)(F)O[SiH2]CN
→ C[C@@H]1CNC[SiH2]O[C@@]1(C)F: barrier 208 ± 3 kJ/mol
→ CC(C)=C(C)F.NC[SiH]=O: barrier 234 ± 3 kJ/mol
→ C=C(C)C(C)(F)O[SiH-]C[NH3+]: barrier 244 ± 3 kJ/mol
→ C=C(C)C(=C)F.NC[SiH2]O: barrier 288 ± 3 kJ/mol
→ C[C@@H]1C[Si@H](CN)O[C@]1(C)F: barrier 295 ± 3 kJ/mol
→ C[C@@H]1CNC[SiH2]O[C@]1(C)F: barrier 391 ± 3 kJ/mol

# CC(=O)O/C(O)=C/CBr
→ CC(=O)O.O=C=CCBr: barrier 71 ± 3 kJ/mol
→ Br.C=CC(=O)OC(C)=O: barrier 73 ± 3 kJ/mol
→ CC(=O)C(CBr)C(=O)O: barrier 169 ± 3 kJ/mol
→ C=C=O.O=C(O)CCBr: barrier 214 ± 3 kJ/mol

# C=NN(C)C(C)(C)O
→ C=[NH+][N-]C.CC(C)=O: barrier 114 ± 2 kJ/mol
→ C/N=N\C.CC(C)=O: barrier 219 ± 2 kJ/mol
→ C/N=N/C.C=C(C)O: barrier 243 ± 3 kJ/mol

# N=C(OC[SiH2]S)C1=CC1
→ C[SiH](S)OC(=N)C1=CC1: barrier 271 ± 3 kJ/mol
→ N#CC1=CC1.OC[SiH2]S: barrier 281 ± 3 kJ/mol

# CCC(F)SCC(C)=O
→ C=C(C)O.CCC(F)=S: barrier 213 ± 3 kJ/mol
→ C/C=C\SCC(C)=O.F: barrier 225 ± 3 kJ/mol
→ CCC(F)S/C=C(\C)O: barrier 261 ± 3 kJ/mol
→ C=C(O)CSC(F)CC: barrier 299 ± 3 kJ/mol
→ C/C=C/F.CC(=O)CS: barrier 315 ± 3 kJ/mol

# CO/C(F)=C\O.S=CCN1CC1
→ CO[C@@](F)(C=O)[C@@H](S)CN1CC1: barrier 57 ± 4 kJ/mol
→ COC(F)(C=O)SCCN1CC1: barrier 63 ± 4 kJ/mol
→ CO[C@@H](F)[C@@H](O)S/C=C\N1CC1: barrier 141 ± 4 kJ/mol
→ CN1CC1.CO/C(F)=C\OC=S: barrier 343 ± 4 kJ/mol

# CCC(N)CSC#N
→ C=C(N)CC.N=C=S: barrier 191 ± 2 kJ/mol
→ CCC1C[NH2+]1.N#C[S-]: barrier 196 ± 2 kJ/mol
→ C/C=C/CSC#N.N: barrier 325 ± 2 kJ/mol
→ [CH2-][S+](C#N)C(N)CC: barrier 352 ± 2 kJ/mol
→ NC1CCN[C]SC1: barrier 373 ± 9 kJ/mol
→ C[C@@H]1C(=N)SC[C@H]1N: barrier 382 ± 2 kJ/mol
→ CCC=N.CSC#N: barrier 418 ± 2 kJ/mol
→ CC.N#CSCC=N: barrier 450 ± 2 kJ/mol

# C#CO/C(S)=C\P(O)Cl
→ C=C=O.OP(Cl)C=C=S: barrier 100 ± 3 kJ/mol
→ C#CO/C(S)=C\P=O.Cl: barrier 169 ± 3 kJ/mol
→ C#CO.OP(Cl)C=C=S: barrier 192 ± 3 kJ/mol
→ C#COC(=S)CP(O)Cl: barrier 201 ± 3 kJ/mol

# C[C@@]1(Cl)N[Si@H]1F
→ CC(=N)[SiH](F)Cl: barrier 54 ± 2 kJ/mol
→ C=C(Cl)[SiH](N)F: barrier 200 ± 2 kJ/mol